Calculated reactions, lowest barriers found (electronic energies, gas phase; relative to separate molecules; products apart, ions in contact; closed-shell steps only; machine-learned potential)

Start: CC(C)CC(C)(N)N
- CC(=N)CC(C)C.N: activation energy 57.7 ± 0.6 kcal/mol; energy change 8.8 ± 0.6 kcal/mol
- C/C(N)=C/C(C)C.N: activation energy 69.9 ± 0.6 kcal/mol; energy change 11.8 ± 0.6 kcal/mol
- C=C(N)CC(C)C.N: activation energy 73.3 ± 0.6 kcal/mol; energy change 12.2 ± 0.6 kcal/mol
- CC(=N)N.CC(C)C: activation energy 87.7 ± 0.6 kcal/mol; energy change 5.3 ± 0.6 kcal/mol
- C=CC.CC(C)(N)N: activation energy 112.8 ± 0.6 kcal/mol; energy change 21.6 ± 0.6 kcal/mol


Start: N/C(S)=C/CF.O=CSC=S
- NC(=S)C(CF)SCSC=O: activation energy 7.7 ± 0.8 kcal/mol; energy change -33.8 ± 0.8 kcal/mol
- N=C(S)[C@@H](CF)[C@@H](O)SC=S: activation energy 11.9 ± 0.8 kcal/mol; energy change -14.8 ± 0.8 kcal/mol
- NC(=S)[C@@H](CF)[C@H](O)SC=S: activation energy 11.9 ± 0.8 kcal/mol; energy change -27.9 ± 0.8 kcal/mol
- O=CSC(S)N/C(S)=C/CF: activation energy 23.4 ± 0.8 kcal/mol; energy change -13.4 ± 0.8 kcal/mol
- N[C@@](S)(/C=C\F)[C@H](S)SC=O: activation energy 31.5 ± 0.8 kcal/mol; energy change -15.3 ± 0.8 kcal/mol


Start: CO[C@@](N)(S[SiH3])[C@@]1(C)C[C@@H]1C
- CO.C[C@H]1C[C@]1(C)C(=N)S[SiH3]: activation energy 52.8 ± 0.8 kcal/mol; energy change 10.1 ± 0.8 kcal/mol


Start: C#CCN(C)C.O=CCl
- C=C=COC(Cl)N(C)C: activation energy 28.8 ± 0.6 kcal/mol; energy change -7.7 ± 0.6 kcal/mol
- CN(C)C=C=CC(O)Cl: activation energy 31.2 ± 0.7 kcal/mol; energy change -17.4 ± 0.6 kcal/mol
- CN(C)C/C(Cl)=C/C=O: activation energy 35.9 ± 0.6 kcal/mol; energy change -35.2 ± 0.6 kcal/mol


Start: C=C1PCCS1.F/C=C/C(=S)S
- F[C@@H]1C=C(S)SC[C@]12PCCS2: activation energy 16.2 ± 0.8 kcal/mol; energy change -34.4 ± 0.8 kcal/mol
- CC1(SC(=S)/C=C/F)PCCS1: activation energy 17.1 ± 0.8 kcal/mol; energy change -21.9 ± 0.8 kcal/mol
- F/C=C/C(=S)SCC1PCCS1: activation energy 23.7 ± 0.8 kcal/mol; energy change -21.3 ± 0.8 kcal/mol
- C=C1SCCP1C(F)C=C(S)S: activation energy 26.8 ± 0.8 kcal/mol; energy change -16.9 ± 0.8 kcal/mol
- C=C1SCCP1S/C(S)=C\CF: activation energy 27.5 ± 0.9 kcal/mol; energy change -26.6 ± 0.8 kcal/mol
- C=C1[P-]CCS1.F/C=C/C(S)=[SH+]: activation energy 33.9 ± 2.2 kcal/mol; energy change 31.5 ± 2.2 kcal/mol
- FC=C=C(S)SCC1PCCS1: activation energy 37.7 ± 0.9 kcal/mol; energy change 3.4 ± 0.9 kcal/mol


Start: C=CNC1=C2CC2O1
- C=CNC(=O)C1=CC1: activation energy 11.9 ± 0.6 kcal/mol; energy change -50.1 ± 0.6 kcal/mol
- C=CNC#CCC=O: activation energy 15.1 ± 2.2 kcal/mol; energy change -46.8 ± 0.6 kcal/mol


Start: CNC(=N)N(S)CN
- CN/C(N)=[N+](/[S-])CN: activation energy 28.2 ± 0.6 kcal/mol; energy change 0.2 ± 0.6 kcal/mol
- C=N.CN/C(N)=N\S: activation energy 42.4 ± 0.6 kcal/mol; energy change 24.6 ± 0.6 kcal/mol
- C/N=C(/N)N(S)CN: activation energy 49.3 ± 0.6 kcal/mol; energy change 6.8 ± 0.6 kcal/mol
- C/N=C(\[NH-])[NH+](S)CN: activation energy 54.5 ± 0.6 kcal/mol; energy change 43.9 ± 0.6 kcal/mol
- CN=C=N.NCNS: activation energy 54.8 ± 0.6 kcal/mol; energy change 28.1 ± 0.6 kcal/mol
- C=N.CNC(=N)NS: activation energy 60.2 ± 0.6 kcal/mol; energy change 22.1 ± 0.6 kcal/mol


Start: C#C/C=C/CC.C[C@@]12O[C@@H]1[C@@H]2O
- C=C=C[C@@H](CC)[C@]1(O)[C@H]2O[C@]21C: activation energy 64.0 ± 0.5 kcal/mol; energy change -25.5 ± 0.5 kcal/mol